Computed reactions, easiest found (gas phase, electronic energies; products apart; closed-shell steps only)

reactant: BCC1CO1
product: [BH2-]1CC=[O+]C1
barrier: 72 ± 2 kJ/mol
reaction energy: -8 ± 1 kJ/mol

reactant: BCC1CO1
product: [BH3-]CC1=[O+]C1
barrier: 130 ± 1 kJ/mol
reaction energy: 123 ± 1 kJ/mol

reactant: BCC1CO1
product: B/C=C\CO
barrier: 192 ± 2 kJ/mol
reaction energy: -53 ± 1 kJ/mol

reactant: BCC1CO1
product: B/C=C/CO
barrier: 202 ± 2 kJ/mol
reaction energy: -63 ± 1 kJ/mol

reactant: BCC1CO1
product: BCCC=O
barrier: 249 ± 9 kJ/mol
reaction energy: -90 ± 1 kJ/mol

reactant: BCC1CO1
product: BCC(C)=O
barrier: 260 ± 9 kJ/mol
reaction energy: -125 ± 1 kJ/mol

reactant: COCC(CCCO)N=O
product: COCCCCCON=O
barrier: 266 ± 3 kJ/mol
reaction energy: 18 ± 3 kJ/mol

reactant: COCC(CCCO)N=O
product: COC/C(CCCO)=N\O
barrier: 271 ± 3 kJ/mol
reaction energy: -75 ± 3 kJ/mol

reactant: COCC(CCCO)N=O
product: C=CCC(COC)N=O.O
barrier: 303 ± 3 kJ/mol
reaction energy: 46 ± 3 kJ/mol

reactant: COCC(CCCO)N=O
product: C=O.CCC(COC)N=O
barrier: 392 ± 3 kJ/mol
reaction energy: 75 ± 3 kJ/mol

reactant: CC#COSC(CC)C(N)=O
product: CC=C=O.CCC(=S)C(N)=O
barrier: 65 ± 3 kJ/mol
reaction energy: -121 ± 3 kJ/mol

reactant: CC#COSC(CC)C(N)=O
product: CC(=C=O)C(N)=O.CCC=S
barrier: 182 ± 3 kJ/mol
reaction energy: -123 ± 3 kJ/mol

reactant: CC#COSC(CC)C(N)=O
product: CC#COSC(CC)C(=N)O
barrier: 202 ± 3 kJ/mol
reaction energy: 53 ± 3 kJ/mol

reactant: CC#COSC(CC)C(N)=O
product: CC#COS/C(CC)=C(\N)O
barrier: 288 ± 3 kJ/mol
reaction energy: 56 ± 3 kJ/mol

reactant: C#C[C@@H]1O[C@@H](N)[C@H](F)C1=C
product: C#C[C@H](O)C(=C)[C@@H](F)C=N
barrier: 231 ± 3 kJ/mol
reaction energy: 45 ± 3 kJ/mol

reactant: C#C[C@@H]1O[C@@H](N)[C@H](F)C1=C
product: C#C[C@]12C[C@H]1[C@@H](F)[C@H](N)O2
barrier: 281 ± 3 kJ/mol
reaction energy: 16 ± 3 kJ/mol

reactant: C#C[C@@H]1O[C@@H](N)[C@H](F)C1=C
product: C#C[C@@H](F)[C@H](N)OC=C=C
barrier: 298 ± 3 kJ/mol
reaction energy: 136 ± 3 kJ/mol

reactant: C/C(Br)=C\C=C=O
product: C=C(Br)/C=C\C=O
barrier: 148 ± 2 kJ/mol
reaction energy: 19 ± 2 kJ/mol

reactant: C/C(Br)=C\C=C=O
product: C[C@]1(Br)[C@@H]2C(=O)[C@@H]21
barrier: 261 ± 2 kJ/mol
reaction energy: 107 ± 2 kJ/mol

reactant: O=NC(CF)CCF
product: C=C(CCF)N=O.F
barrier: 252 ± 3 kJ/mol
reaction energy: 29 ± 2 kJ/mol

reactant: O=NC(CF)CCF
product: O/N=C(\CF)CCF
barrier: 260 ± 2 kJ/mol
reaction energy: -71 ± 2 kJ/mol

reactant: O=NC(CF)CCF
product: C=CC(CF)N=O.F
barrier: 265 ± 3 kJ/mol
reaction energy: 60 ± 2 kJ/mol

reactant: O=NC(CF)CCF
product: CC(F)(CCF)N=O
barrier: 369 ± 3 kJ/mol
reaction energy: -30 ± 2 kJ/mol

reactant: COC(=O)C(C)N=O
product: C=CC(=O)OC.N=O
barrier: 192 ± 2 kJ/mol
reaction energy: 109 ± 2 kJ/mol

reactant: COC(=O)C(C)N=O
product: COC(=O)/C(C)=N\O
barrier: 245 ± 2 kJ/mol
reaction energy: -71 ± 2 kJ/mol

reactant: COC(=O)C(C)N=O
product: CO/C(O)=C(\C)N=O
barrier: 250 ± 2 kJ/mol
reaction energy: 30 ± 2 kJ/mol

reactant: COC(=O)C(C)N=O
product: COC1(O)ON=C1C
barrier: 257 ± 3 kJ/mol
reaction energy: 42 ± 2 kJ/mol

reactant: COC(=O)C(C)N=O
product: CC(=C=O)N=O.CO
barrier: 271 ± 2 kJ/mol
reaction energy: 137 ± 2 kJ/mol

reactant: COC(=O)C(C)N=O
product: C=O.CC([C]O)N=O
barrier: 449 ± 3 kJ/mol
reaction energy: 365 ± 2 kJ/mol

reactant: C=C(C)C(CS)N=O
product: C=S.CC(C)=CN=O
barrier: 157 ± 2 kJ/mol
reaction energy: 87 ± 2 kJ/mol

reactant: C=C(C)C(CS)N=O
product: C=C(C)C(C=[SH+])N[O-]
barrier: 178 ± 2 kJ/mol
reaction energy: 108 ± 2 kJ/mol

reactant: C=C(C)C(CS)N=O
product: C=C(C)/C(CS)=N/O
barrier: 270 ± 2 kJ/mol
reaction energy: -87 ± 2 kJ/mol